Computed reactions and their energies (gas phase, electronic energies; from a machine-learned potential, ±0.5 kcal/mol)

N#C/[CH:1]=C/C=[C:2]=O → N#C[CH:1]1C=C[C:2]1=O (ring closure (ring of 4)): formed C1–C2; ΔE 8.6 kcal/mol

N#C/C=C/[CH:1]=C=[O:2] → N#C/C=C/[C:1]#C[OH:2] (rearrangement): broken C1–H3; formed O2–H3; ΔE 32.0 kcal/mol

O=C=C/C=[CH:1]/C#[N:2] → O=C=CC=[C:1]=C=[NH:2] (rearrangement): broken C1–H3; formed N2–H3; ΔE 38.6 kcal/mol